Retro-[4+2] cycloaddition, calculated reaction energy and barrier (electronic energies, gas phase; products apart; closed-shell steps only; machine-learned potential, ±0.7 kcal/mol)

reaction energy, barrier in kcal/mol
CCC1(Cl)CC(C)=C=CO1>>C=C(Cl)CC.CC#CC=O  6.0  38.6
N=C=C1N=CCC=N1>>C#N.C=CN=C=C=N  47.5  68.0
N#CC1(N)CCOC=C1Cl>>C=C.N#C/C(N)=C(\Cl)C=O  21.4  54.5
COC1(C)OCCN=C1Cl>>C=N/C(Cl)=C(\C)OC.C=O  37.0  62.1
C[C@@H]1N[C@]2(C)C=CN1C2>>CC1=CC=NC1.CC=N  1.8  24.6
CO[C@@H]1C=C=N[C@@]2(O)CN12>>CO/C=C\C#N.OC1=NC1  -14.0  18.6
CC1SC=COC1=O>>CC=C=O.O=CC=S  47.5  59.5
CC1(O)CCC=C=C1Cl>>C#C/C(Cl)=C(\C)O.C=C  14.0  42.3
C#CC1(C)CCN=CO1>>C#CC(=C)C.C=NC=O  31.6  48.3
[SiH3]CC1(Br)C=CNCO1>>C=O.N=C/C=C(/Br)C[SiH3]  31.6  47.9
C=C1N=C=NCO1>>C=C=NC#N.C=O  0.6  16.6
CS/N=C1\N=CCC=C1C>>C#N.C=CC(C)=C=NSC  45.9  69.5